Isomers, calculated energies in kcal/mol (electronic energies, gas phase; best shapes found; ±0.6 kcal/mol)

| isomer | energy |
|---|---|
| C#CC(=O)C(=C)OC(C)N=C | 0.0 |
| C#CC(=O)C(=C)OCCN=C | 5.4 |
| C#CC(=O)C(=C)OC1CN1C | 18.6 |
| C#CC(=O)C(=C)OC1[CH-][NH+]1C | 65.4 |

---

| isomer | energy |
|---|---|
| NC(N)(S)C1CCOC1 | 0.0 |
| C=C(CCO)C(N)(N)S | 11.4 |
| C=C(CCO)C(N)([NH3+])[S-] | 27.1 |

---

| isomer | energy |
|---|---|
| CC1=CCCCP1C | 0.0 |
| CC1C=CCCP1C | 2.4 |
| C=C(/C=C/C)P(C)C | 16.8 |
| C=C/C=C(/C)P(C)C | 17.1 |
| C=C(/C=C\C)P(C)C | 19.4 |
| C=CC1P(C)C1(C)C | 22.0 |
| C=P(C)=C(C)/C=C\C | 53.3 |

---

| isomer | energy |
|---|---|
| C[C@H]1N[C@H](O)C[C@@H]1CBr | 0.0 |
| C[C@H]1O[C@@H](N)C[C@@H]1CBr | 1.4 |
| C=C[C@@H](CBr)C[C@H](N)O | 14.4 |